Easiest reactions found, calculated (gas phase, no zero-point energy; products apart, ions in contact)

**CC1(C)[C@@H](O)CC[C@@]1(O)Br**

| product | barrier (kJ/mol) | reaction energy (kJ/mol) | kind |
|---|---|---|---|
| Br.CC1(C)C(=O)CCC1O | 88 ± 3 | 30 ± 3 | loss of hydrogen bromide |
| Br.CC1(C)C(O)=CCC1O | 101 ± 3 | 80 ± 3 | loss of hydrogen bromide |
| CC1(C)C=CCC1(O)Br.O | 291 ± 3 | 56 ± 3 | loss of water |
| CC1(C)C(Br)=CCC1O.O | 305 ± 3 | 62 ± 3 | loss of water |
| CCC(O)C(C)(C)C(=O)Br | 344 ± 3 | 5 ± 3 |  |
| CCC(O)(Br)C(C)(C)C=O | 351 ± 3 | 29 ± 3 |  |
| C[C@@H]1CC[C@@](O)(Br)[C@@]1(C)O | 436 ± 3 | -13 ± 3 |  |

**CP(C)C1=[O+]C=CC1CO**

| product | barrier (kJ/mol) | reaction energy (kJ/mol) | kind |
|---|---|---|---|
| CP(C)C1[O+]=CC=C1CO | 110 ± 3 | -20 ± 3 | [1,5] hydrogen shift |
| CP(C)c1occc1C[OH2+] | 150 ± 3 | 42 ± 3 | [1,3] hydrogen shift |

**C=C1CN=C=C(Cl)/C1=C(/C)O**

| product | barrier (kJ/mol) | reaction energy (kJ/mol) | kind |
|---|---|---|---|
| C=C1C[N+]#CC(Cl)/C1=C(/C)[O-] | 107 ± 3 | 19 ± 3 | [1,4] hydrogen shift |
| C=C(O)C1=C(C)CN=C=C1Cl | 171 ± 3 | 26 ± 3 | [1,5] hydrogen shift |
| C=C1CN=CC(Cl)=C1C(C)=O | 188 ± 3 | -200 ± 3 | [1,5] hydrogen shift |

**CC#CCC(C)(F)Cl**

| product | barrier (kJ/mol) | reaction energy (kJ/mol) | kind |
|---|---|---|---|
| CC#C/C=C(\C)F.Cl | 225 ± 2 | 69 ± 2 | loss of hydrogen chloride |
| C=C(F)CC#CC.Cl | 239 ± 2 | 91 ± 2 | loss of hydrogen chloride |
| C=C(Cl)CC#CC.F | 273 ± 2 | 75 ± 2 | loss of hydrogen fluoride |
| C=C(F)Cl.C=C=CC | 298 ± 2 | 147 ± 2 |  |
| CC#CCC(F)CCl | 345 ± 2 | 18 ± 2 |  |

**O=C[C@@]1(Br)N[C@@H](O)[C@@H]1O**

| product | barrier (kJ/mol) | reaction energy (kJ/mol) | kind |
|---|---|---|---|
| N=C(C=O)[C@@H](O)[C@@H](O)Br | 132 ± 3 | -44 ± 3 |  |
| N[C@](Br)(C=O)[C@@H](O)C=O | 202 ± 3 | -62 ± 3 |  |
| O[C@H]1O[C@@H]2N[C@@]1(Br)[C@H]2O | 226 ± 3 | 39 ± 3 |  |
| O.O=C[C@@]1(Br)N=C[C@@H]1O | 261 ± 3 | 86 ± 3 | loss of water |
| O=CNC(Br)(C=O)CO | 358 ± 3 | -103 ± 3 |  |

**CC(Br)C1=NCCC1**

| product | barrier (kJ/mol) | reaction energy (kJ/mol) | kind |
|---|---|---|---|
| C=CC1=[NH+]CCC1.[Br-] | 219 ± 2 | 32 ± 2 | loss of bromide |
| Br.C/C=C1/CCC=N1 | 237 ± 2 | 82 ± 2 | loss of hydrogen bromide |
| BrCCC1=NCCC1 | 293 ± 2 | 8 ± 2 |  |
| C=C[C@@H](N=C)[C@@H](C)Br | 382 ± 3 | 111 ± 2 |  |
| C=C[C@@H](N=C)[C@H](C)Br | 385 ± 2 | 111 ± 2 |  |
| C=N/C(=C\C)C(C)Br | 390 ± 3 | 90 ± 2 |  |
| CCCN=C=C(C)Br | 429 ± 2 | 134 ± 2 |  |

**C=C=CSC(=S)/C(=C\O)NC**

| product | barrier (kJ/mol) | reaction energy (kJ/mol) | kind |
|---|---|---|---|
| C=C=CS/C(S)=C(/C=O)NC | 61 ± 3 | 16 ± 3 | [1,5] hydrogen shift |
| C=C1C=[S+]C([S-])=C(NC)C1O | 141 ± 9 | -17 ± 9 | ring closure (ring of 6) |
| C=C=CS.CNC(=C=S)C=O | 183 ± 3 | 131 ± 3 |  |
| C=CC1SC(=S)/C(=C\O)N1C | 190 ± 9 | -119 ± 3 |  |

**O=N[C@@]12C[C@@H]1S2**

| product | barrier (kJ/mol) | reaction energy (kJ/mol) | kind |
|---|---|---|---|
| C=CC(=S)N=O | 109 ± 2 | -95 ± 2 |  |
| C=C(C=S)N=O | 128 ± 9 | -103 ± 2 |  |